Easiest reactions found, calculated (gas phase, no zero-point energy; products apart; closed-shell steps only)

Reactant: CC1=C(O)CON1
Product: CC(=N)C(O)C=O
Barrier: 30.6 ± 0.5 kcal/mol
Reaction energy: -44.4 ± 0.5 kcal/mol

Reactant: CC1=C(O)CON1
Product: C=C(O)/C(C)=[NH+]\[O-]
Barrier: 32.5 ± 0.5 kcal/mol
Reaction energy: -8.7 ± 0.5 kcal/mol

Reactant: CC1=C(O)CON1
Product: CC(=N)C1(O)CO1
Barrier: 35.1 ± 2.1 kcal/mol
Reaction energy: -29.3 ± 0.5 kcal/mol

Reactant: CBC(F)C#CBr
Product: CBC(Br)=C=CF
Barrier: 8.0 ± 0.5 kcal/mol
Reaction energy: -11.5 ± 0.5 kcal/mol

Reactant: CBC(F)C#CBr
Product: CB1/C(=C\Br)C1F
Barrier: 40.3 ± 0.5 kcal/mol
Reaction energy: -3.2 ± 0.5 kcal/mol

Reactant: CBC(F)C#CBr
Product: C/C(Br)=C1/BC1F
Barrier: 48.5 ± 0.5 kcal/mol
Reaction energy: +3.8 ± 0.5 kcal/mol

Reactant: CBC(F)C#CBr
Product: CB1C(Br)=CC1F
Barrier: 50.6 ± 0.5 kcal/mol
Reaction energy: -31.3 ± 0.5 kcal/mol

Reactant: CBC(F)C#CBr
Product: CBC=C=C(F)Br
Barrier: 64.8 ± 0.5 kcal/mol
Reaction energy: -8.2 ± 0.5 kcal/mol

Reactant: CC/C(O)=C(/C#N)N(C)S
Product: CCC(=O)C(=C=N)N(C)S
Barrier: 44.1 ± 0.7 kcal/mol
Reaction energy: +19.1 ± 0.7 kcal/mol

Reactant: CC/C(O)=C(/C#N)N(C)S
Product: CC/C(O)=C1/[C]NSN1C
Barrier: 50.1 ± 0.7 kcal/mol
Reaction energy: +34.6 ± 0.7 kcal/mol

Reactant: CC/C(O)=C(/C#N)N(C)S
Product: CCC(O)=C=C=N.CN=S
Barrier: 72.3 ± 0.7 kcal/mol
Reaction energy: +65.3 ± 2.1 kcal/mol

Reactant: CC/C(O)=C(/C#N)N(C)S
Product: C=NS.CCC(O)=C=C=N
Barrier: 81.2 ± 0.7 kcal/mol
Reaction energy: +51.3 ± 0.7 kcal/mol

Reactant: BN(/C=C/C)CC
Product: B/N=C\CC.C=C
Barrier: 66.1 ± 0.5 kcal/mol
Reaction energy: +27.6 ± 0.5 kcal/mol

Reactant: BN(/C=C/C)CC
Product: [BH3-]/[N+](=C\C=C)CC
Barrier: 79.4 ± 0.5 kcal/mol
Reaction energy: +27.8 ± 0.5 kcal/mol

Reactant: BN(/C=C/C)CC
Product: BN/C=C/C.C=C
Barrier: 94.1 ± 0.5 kcal/mol
Reaction energy: +21.0 ± 0.5 kcal/mol

Reactant: BN(/C=C/C)CC
Product: BN1CCC(C)C1
Barrier: 110.4 ± 0.5 kcal/mol
Reaction energy: -12.4 ± 0.5 kcal/mol

Reactant: CC(F)(Cl)ON
Product: C=C(F)ON.Cl
Barrier: 41.1 ± 0.4 kcal/mol
Reaction energy: +25.2 ± 0.4 kcal/mol

Reactant: CC(F)(Cl)ON
Product: C=C(Cl)ON.F
Barrier: 56.0 ± 0.4 kcal/mol
Reaction energy: +23.9 ± 0.4 kcal/mol

Reactant: CC(F)(Cl)ON
Product: C=C(F)Cl.NO
Barrier: 79.3 ± 0.4 kcal/mol
Reaction energy: +30.8 ± 0.4 kcal/mol

Reactant: C#C/C(CC)=N/N1OO1
Product: C#C/C(CC)=N/[N+](=O)[O-]
Barrier: 28.3 ± 2.5 kcal/mol
Reaction energy: -75.1 ± 0.6 kcal/mol